Lowest calculated barriers found (electronic energies, gas phase; products apart, ions in contact; closed-shell steps only; machine-learned potential)

From Nc1cc(O)[nH]n1
1. Nc1cc(O)n[nH]1; barrier 47 ± 1 kcal/mol   energy change -2 ± 1 kcal/mol
2. NC1=CC(O)N=N1; barrier 56 ± 1 kcal/mol   energy change 28 ± 1 kcal/mol
3. NC1=N[NH2+]C([O-])=C1; barrier 57 ± 1 kcal/mol   energy change 15 ± 1 kcal/mol
4. N=c1cc(O)[nH][nH]1; barrier 63 ± 1 kcal/mol   energy change 18 ± 1 kcal/mol
5. [NH-]C1=N[NH+]=C(O)C1; barrier 88 ± 1 kcal/mol   energy change 37 ± 1 kcal/mol

* * *

From N[C@]1([C@@H](F)NO)CO1
1. N/C(CO)=C(\F)NO; barrier 48 ± 1 kcal/mol   energy change -5 ± 1 kcal/mol

* * *

From COc1cc([Si](C)(C)C)[nH]n1
1. COc1cc([Si](C)(C)C)n[nH]1; barrier 51 ± 1 kcal/mol   energy change 4 ± 1 kcal/mol
2. COC1=CC([Si](C)(C)C)N=N1; barrier 52 ± 1 kcal/mol   energy change 24 ± 1 kcal/mol
3. C.C=[Si](C)c1cc(OC)n[nH]1; barrier 93 ± 1 kcal/mol   energy change 51 ± 1 kcal/mol
4. C=O.C[Si](C)(C)c1ccn[nH]1; barrier 111 ± 2 kcal/mol   energy change 14 ± 1 kcal/mol

* * *

From CSc1cc(C2CC2)n[nH]1
1. C[SH+]c1cc(C2CC2)[n-]n1; barrier 59 ± 1 kcal/mol   energy change 51 ± 1 kcal/mol
2. C=CCc1cc(SC)[nH]n1; barrier 64 ± 2 kcal/mol   energy change -4 ± 1 kcal/mol
3. C=C(C)c1cc(SC)[nH]n1; barrier 74 ± 2 kcal/mol   energy change -10 ± 1 kcal/mol
4. C=C/C=C1/C=C(SC)NN1; barrier 77 ± 1 kcal/mol   energy change 20 ± 1 kcal/mol
5. CC/C=C1/C=C(SC)N=N1; barrier 111 ± 1 kcal/mol   energy change 13 ± 1 kcal/mol

* * *

From C=CC(C)(O)C(=S)CC
1. C=CC(C)(O)/C(S)=C\C; barrier 61 ± 1 kcal/mol   energy change 8 ± 1 kcal/mol
2. C/C=C(/C)O.CC=C=S; barrier 65 ± 1 kcal/mol   energy change 24 ± 1 kcal/mol
3. CCC(=S)[C@]1(C)O[C@@H]1C; barrier 69 ± 1 kcal/mol   energy change 7 ± 1 kcal/mol
4. C=CC(=C)C(=S)CC.O; barrier 71 ± 1 kcal/mol   energy change 14 ± 1 kcal/mol
5. C=CC(C)=O.CCC=S; barrier 90 ± 1 kcal/mol   energy change 13 ± 1 kcal/mol
6. C.C=CC(=O)C(=S)CC; barrier 93 ± 1 kcal/mol   energy change 10 ± 1 kcal/mol

* * *

From COC1(Cl)CNCN=N1
1. COC1=CNCN=N1.Cl; barrier 44 ± 1 kcal/mol   energy change 14 ± 1 kcal/mol
2. COC1(CCl)N=NCN1; barrier 52 ± 1 kcal/mol   energy change -8 ± 1 kcal/mol
3. C=O.ClC1=NNCNC1; barrier 57 ± 1 kcal/mol   energy change 7 ± 1 kcal/mol
4. CO.ClC1=NN=CNC1; barrier 60 ± 1 kcal/mol   energy change 5 ± 1 kcal/mol

* * *

From FC(F)c1cc(CCl)[nH]n1
1. FC(F)c1cc(CCl)n[nH]1; barrier 52 ± 1 kcal/mol   energy change 1 ± 1 kcal/mol
2. FC(F)C1=CC(CCl)N=N1; barrier 57 ± 1 kcal/mol   energy change 30 ± 1 kcal/mol
3. FC(F)C1=C/C(=C/Cl)NN1; barrier 110 ± 1 kcal/mol   energy change 32 ± 1 kcal/mol

* * *

From CCC(Cl)(CC)NC
1. CCC(CC)=[NH+]C.[Cl-]; barrier 15 ± 1 kcal/mol   energy change 7 ± 1 kcal/mol
2. C/C=C(/CC)NC.Cl; barrier 23 ± 1 kcal/mol   energy change 23 ± 1 kcal/mol
3. CC[C@H](NC)[C@@H](C)Cl; barrier 55 ± 1 kcal/mol   energy change 6 ± 1 kcal/mol
4. CC[C@H](NC)[C@H](C)Cl; barrier 57 ± 1 kcal/mol   energy change 6 ± 1 kcal/mol
5. CCC(C)(CCl)NC; barrier 65 ± 1 kcal/mol   energy change 8 ± 1 kcal/mol